Isomers, calculated energies in kJ/mol (gas phase, no zero-point energy; best shapes found; from a machine-learned potential, ±3 kJ/mol)

O=C1C=NCS1  0
C=NC(=O)C=S  122
C=NC(=S)C=O  125
C=NC1SC1=O  132

C=C(C)/N=C(\C)N(C)N  0
C=C(C)/N=C(/C)N(C)N  26
CN1N[C@@]2(C)C[C@]1(C)N2  33
CC1=NC(C)(N(C)N)C1  38
C=C1CC(C)(N(C)N)N1  61

C=C/C=N/C(N)Cl  0
C=C/C=N\C(N)Cl  11
C=CC/N=C/NCl  126
C=CCN1NC1Cl  171

C=N/C(O)=C(\C=S)N(C)N  0
C=NC(=O)C(C=S)N(C)N  4
C=NC1(O)SC=C1N(C)N  43

C=C1CC[C@@](S)(N(C)O)[C@@H]1O  0
C=C1ON(C)[C@](S)(CC)[C@@H]1O  38
C#C[C@@H](O)[C@@](S)(CC)N(C)O  159
C#CC(O)C(S)(CC)[NH+](C)[O-]  197

C=C(C#CCCO)CCl  0
CC(=C=C=CCO)CCl  39
CC(=C=C1CC1O)CCl  78

CCC(C)(NC)OC=O  0
CC[C@@]1(C)NC[C@H](O)O1  0
CC/C(C)=N/CC(O)O  28
CCC1(C)[NH2+]C[C-](O)O1  309

NCC1(CF)[SiH2]COC1=O  0
NC/C(CF)=C1/OC[SiH2]O1  1
NC/C(=C\F)C1OC[SiH2]O1  12
NC[C@@]1(CF)C(=O)O[C@@H]1[SiH3]  71
NC/C(=C\F)C(=O)OC[SiH3]  77
O=C(OC[SiH3])C1(CF)CN1  118
OC1(OC[SiH3])NC/C1=C\F  209

CCC(=O)NC1SCC(=S)S1  0
C=C(S)SC(=S)NC(=O)CC  62
C=C(S)SC(=S)/N=C(/O)CC  103
C=C(S)S/C(S)=N\C(=O)CC  113

CC1(C)C(O)=CCOC1F  0
CC(C)C(F)OCC=C=O  57
C=C[C@@]1(O)O[C@H](F)C1(C)C  59